Calculated reactions, lowest barriers found (gas phase, electronic energies; from a machine-learned potential, ±0.3 kcal/mol)

{
  "reactant": "CCC1C(C)=C1OC",
  "reactions_kcal_mol": [
    {
      "product": "CC/C=C(/C)[C]OC",
      "reaction_energy": 7.5,
      "barrier": 28.1,
      "type": "ring opening"
    }
  ]
}